Calculated reactions, lowest barriers found (gas phase, no zero-point energy; reactants and products apart; closed-shell steps only)

{
 "reactant": "CC[C@H]1C[C@@H](N)O[C@@H]1Cl",
 "reactions_ev": [
  {
   "product": "CC[C@@H](CC=N)[C@H](O)Cl",
   "barrier": 2.04,
   "reaction_energy": 0.41,
   "error": 0.03
  },
  {
   "product": "CC[C@@H]1O[C@H](N)C[C@H]1Cl",
   "barrier": 3.07,
   "reaction_energy": 0.1,
   "error": 0.03
  },
  {
   "product": "CC[C@H]1C=CO[C@@H]1Cl.N",
   "barrier": 3.25,
   "reaction_energy": 0.93,
   "error": 0.03,
   "type": "loss of ammonia"
  },
  {
   "product": "CC[C@@H](CC=O)[C@H](N)Cl",
   "barrier": 3.49,
   "reaction_energy": 0.2,
   "error": 0.03
  },
  {
   "product": "CC/C(=C\\Cl)CC(N)O",
   "barrier": 3.86,
   "reaction_energy": 0.62,
   "error": 0.03
  },
  {
   "product": "CC[C@@H](C)[C@@H](Cl)OC=N",
   "barrier": 4.34,
   "reaction_energy": 0.44,
   "error": 0.03
  }
 ]
}

* * *

{
 "reactant": "CN(O)C(F)Cl.N#C[C@H]1S[C@H]1O",
 "reactions_ev": [
  {
   "product": "CN(OC(=N)[C@H]1S[C@H]1O)[C@H](F)Cl",
   "barrier": 2.15,
   "reaction_energy": -0.59,
   "error": 0.04,
   "type": "addition"
  }
 ]
}

* * *

{
 "reactant": "C[O+](CF)[B-](F)(F)F",
 "reactions_ev": [
  {
   "product": "CF.FCOB(F)F",
   "barrier": 2.78,
   "reaction_energy": 0.8,
   "error": 0.03,
   "type": "loss of fluoromethane"
  },
  {
   "product": "C=[O+][B-](F)(F)F.CF",
   "barrier": 2.82,
   "reaction_energy": 0.84,
   "error": 0.03,
   "type": "loss of fluoromethane"
  },
  {
   "product": "COB(F)F.FCF",
   "barrier": 2.91,
   "reaction_energy": 1.13,
   "error": 0.03
  },
  {
   "product": "C.FB(F)F.O=CF",
   "barrier": 3.86,
   "reaction_energy": 0.05,
   "error": 0.03
  },
  {
   "product": "F.FCOCB(F)F",
   "barrier": 4.01,
   "reaction_energy": 1.89,
   "error": 0.03,
   "type": "loss of hydrogen fluoride"
  }
 ]
}

* * *

{
 "reactant": "NC#CC(=O)O",
 "reactions_ev": [
  {
   "product": "N=C=C=C(O)O",
   "barrier": 2.13,
   "reaction_energy": 0.76,
   "error": 0.02,
   "type": "[1,5] hydrogen shift"
  },
  {
   "product": "C#CN.O=C=O",
   "barrier": 2.37,
   "reaction_energy": -0.2,
   "error": 0.02,
   "type": "loss of carbon dioxide"
  },
  {
   "product": "NC(O)=C=C=O",
   "barrier": 2.73,
   "reaction_energy": -0.23,
   "error": 0.02,
   "type": "[1,3] shift of a group"
  },
  {
   "product": "N=C=C=C=O.O",
   "barrier": 2.73,
   "reaction_energy": 0.66,
   "error": 0.02,
   "type": "loss of water"
  },
  {
   "product": "N=C=CC(=O)O",
   "barrier": 3.29,
   "reaction_energy": -0.72,
   "error": 0.02
  }
 ]
}

* * *

{
 "reactant": "N[C@H]1CC[C@H](O)S1",
 "reactions_ev": [
  {
   "product": "N=CCCC(O)S",
   "barrier": 2.01,
   "reaction_energy": 0.74,
   "error": 0.02
  },
  {
   "product": "NC(S)CCC=O",
   "barrier": 2.11,
   "reaction_energy": 0.45,
   "error": 0.02
  },
  {
   "product": "CCC(O)SC=N",
   "barrier": 4.68,
   "reaction_energy": 0.6,
   "error": 0.02
  }
 ]
}

* * *

{
 "reactant": "BC(F)C(=C)F.C=C(N)N1CC1",
 "reactions_ev": [
  {
   "product": "NC(C[C@]1(F)C[BH2-][C@@H]1F)=[N+]1CC1",
   "barrier": 0.67,
   "reaction_energy": -0.89,
   "error": 0.04
  },
  {
   "product": "B[C@H](F)[C@](C)(F)CC(=N)N1CC1",
   "barrier": 1.64,
   "reaction_energy": -1.48,
   "error": 0.04,
   "type": "addition"
  }
 ]
}

* * *

{
 "reactant": "C/C=C(\\CCC)C(C)N",
 "reactions_ev": [
  {
   "product": "C=C.C=C(CC)C(C)N",
   "barrier": 2.69,
   "reaction_energy": 1.15,
   "error": 0.03,
   "type": "loss of ethylene"
  },
  {
   "product": "C=C/C(=C/C)CCC.N",
   "barrier": 3.19,
   "reaction_energy": 0.54,
   "error": 0.03,
   "type": "loss of ammonia"
  },
  {
   "product": "CCC[C@]1(CC)N[C@@H]1C",
   "barrier": 3.34,
   "reaction_energy": 0.35,
   "error": 0.03
  },
  {
   "product": "C/C=C/CCC.CC=N",
   "barrier": 3.37,
   "reaction_energy": 0.8,
   "error": 0.09
  },
  {
   "product": "C/C=C\\CCC.CC=N",
   "barrier": 4.39,
   "reaction_energy": 0.85,
   "error": 0.03
  },
  {
   "product": "C[C@H](N)[C@H]1CCC[C@H]1C",
   "barrier": 4.59,
   "reaction_energy": -0.57,
   "error": 0.03
  }
 ]
}

* * *

{
 "reactant": "CCOC#CN(C=N)CC",
 "reactions_ev": [
  {
   "product": "C=C.CCN(C=N)C=C=O",
   "barrier": 1.54,
   "reaction_energy": -0.4,
   "error": 0.03,
   "type": "loss of ethylene"
  },
  {
   "product": "C#N.CCN=C=COCC",
   "barrier": 1.63,
   "reaction_energy": 0.0,
   "error": 0.03,
   "type": "loss of hydrogen cyanide"
  },
  {
   "product": "C=C.CCOC=C=NC=N",
   "barrier": 2.38,
   "reaction_energy": 0.63,
   "error": 0.03,
   "type": "loss of ethylene"
  },
  {
   "product": "C=C.CCOC#C/N=C/N",
   "barrier": 2.41,
   "reaction_energy": 0.9,
   "error": 0.03,
   "type": "loss of ethylene"
  }
 ]
}

* * *

{
 "reactant": "C=C(CN)/C(=C\\O)CC",
 "reactions_ev": [
  {
   "product": "CC/C(C=O)=C(/C)CN",
   "barrier": 1.33,
   "reaction_energy": -0.06,
   "error": 0.03,
   "type": "[1,5] hydrogen shift"
  },
  {
   "product": "C=C(CN)C1(CO)CC1",
   "barrier": 3.8,
   "reaction_energy": 0.66,
   "error": 0.09
  }
 ]
}

* * *

{
 "reactant": "C#CN1CC(Br)C(=O)N1",
 "reactions_ev": [
  {
   "product": "N=C1OC=C=NCC1Br",
   "barrier": 2.15,
   "reaction_energy": -0.06,
   "error": 0.03,
   "type": "[3,3] sigmatropic shift"
  },
  {
   "product": "C#CN1CC(Br)C(O)=N1",
   "barrier": 2.29,
   "reaction_energy": 0.14,
   "error": 0.03,
   "type": "[1,3] hydrogen shift"
  },
  {
   "product": "Br.C#Cn1ccc(=O)[nH]1",
   "barrier": 2.49,
   "reaction_energy": 0.31,
   "error": 0.09,
   "type": "loss of hydrogen bromide"
  },
  {
   "product": "C=C=[N+]1CC(Br)C([O-])=N1",
   "barrier": 2.52,
   "reaction_energy": 0.23,
   "error": 0.03,
   "type": "[1,4] hydrogen shift"
  },
  {
   "product": "O=C1C(Br)CN2[C-]=C[NH+]12",
   "barrier": 2.79,
   "reaction_energy": 2.63,
   "error": 0.03,
   "type": "ring closure (ring of 4)"
  },
  {
   "product": "C#CN1CC(Br)=C(O)N1",
   "barrier": 3.26,
   "reaction_energy": 0.89,
   "error": 0.03,
   "type": "[1,3] hydrogen shift"
  }
 ]
}

* * *

{
 "reactant": "CCc1n[c-][nH]c1[NH2+]C1CCCP1",
 "reactions_ev": [
  {
   "product": "C1=PCCC1.CCc1nc[nH]c1N",
   "barrier": 1.45,
   "reaction_energy": -2.93,
   "error": 0.05
  },
  {
   "product": "CCc1ncn[c-]1[NH2+]C1CCCP1",
   "barrier": 1.45,
   "reaction_energy": -2.37,
   "error": 0.04,
   "type": "[1,2] hydrogen shift"
  },
  {
   "product": "CCC1=N[C@H]([C@@]2(N)CCCP2)N[C]1",
   "barrier": 1.88,
   "reaction_energy": -1.81,
   "error": 0.05
  }
 ]
}

* * *

{
 "reactant": "CCO/C(C)=C/S",
 "reactions_ev": [
  {
   "product": "CCOC1(C)CS1",
   "barrier": 1.91,
   "reaction_energy": -0.01,
   "error": 0.02
  }
 ]
}